Calculated barriers (gas phase, electronic energies; closed-shell steps only; from a machine-learned potential)

Reactions of CCN(OSC)C(=N)O
- CC/N=C(/[NH-])O.C[S+]=O: activation energy 21.2 ± 2.1 kcal/mol  (dissociation)
- CCN(OSC)C(N)=O: activation energy 34.3 ± 0.6 kcal/mol  ([1,3] hydrogen shift)
- CCNOSC.N=C=O: activation energy 42.9 ± 0.6 kcal/mol  (loss of isocyanic acid)
- C=S.CCN(O)C(=N)O: activation energy 60.3 ± 0.6 kcal/mol
- C=C.CSO/N=C(\N)O: activation energy 60.6 ± 0.6 kcal/mol  (loss of ethylene)
- CCN(C#N)OSC.O: activation energy 72.6 ± 0.6 kcal/mol  (loss of water)

Reactions of CC1NCOC(=S)O1
- CC1NCSC(=O)O1: activation energy 27.0 ± 0.6 kcal/mol  ([1,3] shift of a group)

Reactions of CSCC(=O)C(=O)CS(C)(=O)=O
- CSCC1(O)OS(C)(=O)=CC1=O: activation energy 46.6 ± 0.8 kcal/mol
- C/[S+]=C\C([O-])=C(/O)CS(C)(=O)=O: activation energy 51.8 ± 0.8 kcal/mol  ([1,4] hydrogen shift)
- C=S1(=O)CC(=O)C(O)(CSC)O1: activation energy 53.5 ± 0.8 kcal/mol
- CSCC(=O)C(=O)C=S(C)(=O)O: activation energy 58.3 ± 0.8 kcal/mol  ([1,3] hydrogen shift)
- C=S(=O)(O)CC(=O)C(=O)CSC: activation energy 66.5 ± 0.8 kcal/mol  ([1,3] hydrogen shift)
- CS/C=C(\O)C(=O)CS(C)(=O)=O: activation energy 73.3 ± 0.8 kcal/mol  ([1,3] hydrogen shift)

Reactions of Nc1ccc(CC(=O)C(=O)CCCO)cc1
- N=C1C=CC(CC(=O)C(=O)CCCO)=CC1: activation energy 83.5 ± 1.1 kcal/mol  (hydrogen shift)